Calculated reactions, lowest barriers found (gas phase, no zero-point energy; products apart; closed-shell steps only)

O=C(Cc1ccco1)C(O)OC(F)(F)F
1. O=CC(=O)Cc1ccco1.OC(F)(F)F; ΔE 56 ± 4 kJ/mol, Ea = 217 ± 4 kJ/mol
2. O=C(C=C=C/C=C\O)C(O)OC(F)(F)F; ΔE 135 ± 4 kJ/mol, Ea = 357 ± 4 kJ/mol
3. O=CCc1ccco1.O=COC(F)(F)F; ΔE 55 ± 4 kJ/mol, Ea = 394 ± 4 kJ/mol
4. O=CC=C=CCC(=O)C(O)OC(F)(F)F; ΔE 127 ± 4 kJ/mol, Ea = 414 ± 5 kJ/mol

* * *

CSCC(=O)C(O)S(C)(=O)=O
1. CS(=O)O.CSCC(=O)C=O; ΔE 89 ± 3 kJ/mol, Ea = 129 ± 3 kJ/mol
2. CSC[C@@]1(O)O[C@@H]1S(C)(=O)=O; ΔE 67 ± 3 kJ/mol, Ea = 222 ± 3 kJ/mol
3. CS/C=C(\O)C(O)S(C)(=O)=O; ΔE 25 ± 3 kJ/mol, Ea = 233 ± 3 kJ/mol
4. C=S1(=O)OC(O)(CSC)C1O; ΔE 208 ± 3 kJ/mol, Ea = 250 ± 3 kJ/mol
5. CSCC(=O)C(O)=S(C)(=O)O; ΔE 193 ± 3 kJ/mol, Ea = 257 ± 3 kJ/mol  ([1,3] hydrogen shift)
6. C=S(=O)(O)C(O)C(=O)CSC; ΔE 190 ± 3 kJ/mol, Ea = 269 ± 3 kJ/mol  ([1,3] hydrogen shift)

* * *

O=C(CO)CCl
1. OC1(CCl)CO1; ΔE 74 ± 2 kJ/mol, Ea = 244 ± 2 kJ/mol
2. OCC1(Cl)CO1; ΔE 94 ± 2 kJ/mol, Ea = 282 ± 2 kJ/mol
3. OC/C(O)=C\Cl; ΔE 46 ± 2 kJ/mol, Ea = 286 ± 2 kJ/mol  ([1,3] hydrogen shift)
4. Cl.O=C1COC1; ΔE 123 ± 2 kJ/mol, Ea = 293 ± 2 kJ/mol  (loss of hydrogen chloride)
5. O/C=C(/O)CCl; ΔE 43 ± 2 kJ/mol, Ea = 304 ± 2 kJ/mol  ([1,3] hydrogen shift)
6. C=O.CCl.[C-]#[O+]; ΔE 98 ± 2 kJ/mol, Ea = 305 ± 2 kJ/mol
7. C=C(CO)OCl; ΔE 228 ± 2 kJ/mol, Ea = 330 ± 9 kJ/mol  ([1,3] shift of a group)
8. C=O.O=CCCl; ΔE 108 ± 2 kJ/mol, Ea = 439 ± 2 kJ/mol  (loss of formaldehyde)